[1,5] hydrogen shift, calculated (electronic energies, gas phase; closed-shell steps only)

(reaction energy; kcal/mol)
COC(=C(\C)O)/C(O)=C(/C)N → CO/C(C(C)=O)=C(\O)C(C)N: -10 ± 1
C#CC/C=C/[O-] → C=[C-]CC=C=O: +24 ± 1
C=C(C(C)=O)/C(O)=C(/C)N → CC(=N)/C(O)=C(\C)C(C)=O: -14 ± 1
C=C1C=NC/C1=C/CC → C/C=C/C1=C(C)C=NC1: -9 ± 1
CSC1=CC=C(C=N)C1 → CSC1C=CC(C=N)=C1: +7 ± 1
Cc1cc(F)n[nH]1 → Cc1cc(F)[nH]n1: +3 ± 1
NCCN(C=O)CS → NCC/[N+](=C\O)C[S-]: +30 ± 1
CC#CC(=S)C(C)(O)OC → C=C=C=C(S)C(C)(O)OC: +14 ± 1
CC#CC(=O)N=C=C1CC1 → C=C=C=C(O)N=C=C1CC1: +21 ± 1
CC#CC(=O)SC(=O)Cl → C=C=C=C(O)SC(=O)Cl: +20 ± 1
C/C=C(\F)C(F)=C=C(C)C → C=C/C(F)=C(/F)C=C(C)C: -12 ± 1
CC(C)(C)/C=C/[O-] → [CH2-]C(C)(C)/C=C/O: +50 ± 2
C=C/C=C\[O-] → [CH-]=C/C=C\O: +52 ± 1
CS[C@@H]1SC[C@H](C)N=C1N=O → CSC1SCC(C)=N/C1=N/O: -21 ± 1
Nc1ccc(/C=C/[O-])cc1 → Nc1c[c-]c(/C=C/O)cc1: +49 ± 1
ClC#CC1=NCCN1 → ClC=C=C1[N-]CC=[NH+]1: +33 ± 1